Lowest calculated barriers found (gas phase, electronic energies; ±2 kJ/mol)

reactant: C[C@@]1(N)C[Si@]1(S)Cl
product: C[C@@H]1C[Si@]([S-])(Cl)[NH2+]1
barrier: 154 kJ/mol
reaction energy: -159 kJ/mol

reactant: C[C@@]1(N)C[Si@]1(S)Cl
product: CC(N)C[Si](=S)Cl
barrier: 155 kJ/mol
reaction energy: -82 kJ/mol

reactant: C[C@@]1(N)C[Si@]1(S)Cl
product: CC1(C)[NH2+][Si]1([S-])Cl
barrier: 156 kJ/mol
reaction energy: -102 kJ/mol